Calculated relative energies of isomers, kJ/mol (gas phase, electronic energies; best shapes found; from a machine-learned potential, ±2 kJ/mol)

| isomer | energy |
|---|---|
| C[C@@H](O)[C@H]1O[C@@H](N)C(C)(C)O1 | 0 |
| C[C@@H](O)[C@@H](O)OC(C)(C)C=N | 46 |
| CC(OC(C)(C)C=N)C(O)O | 53 |

| isomer | energy |
|---|---|
| C=C(C)C(O)C(=O)CCCO | 0 |
| CC1(C)OC1C(=O)CCCO | 33 |
| C=C(C)/C(O)=C(\O)CCCO | 35 |

| isomer | energy |
|---|---|
| CN(C)CC(=O)CO | 0 |
| CN1COC(CO)C1 | 11 |
| CN(C)C/C(O)=C\O | 38 |
| CN(C)/C=C(/O)CO | 48 |
| CN1CC(O)(CO)C1 | 54 |
| CN(C)CC1(O)CO1 | 77 |

| isomer | energy |
|---|---|
| CC(=O)C(F)C(=O)C=O | 0 |
| CC(=O)C(F)C(O)=C=O | 57 |
| C[C@@]1(O)OC(=C=O)[C@@H]1F | 119 |

| isomer | energy |
|---|---|
| CO/C(=P/C)C(C)C | 0 |
| C=CC(C)(OC)PC | 39 |
| CO[C@@]1(PC)C[C@@H]1C | 54 |

| isomer | energy |
|---|---|
| C=C(C)[C@@H]1[C@@H](F)CP1CC | 0 |
| C=C(C)/C=C(\F)CPCC | 23 |
| CCP1CC1(F)C=C(C)C | 35 |
| C=C(C)CC1(F)CP1CC | 37 |
| CCPCC1(F)C=C(C)C1 | 52 |